Easiest reactions found, calculated (electronic energies, gas phase; products apart; machine-learned potential, ±3 kJ/mol)

CCC/C(C)=C(\Br)CCl

| product | barrier (kJ/mol) | reaction energy (kJ/mol) |
|---|---|---|
| C=C(Br)C(=C)CCC.Cl | 187 | 72 |

C=CC(=N\CCl)/C(S)=C\N

| product | barrier (kJ/mol) | reaction energy (kJ/mol) |
|---|---|---|
| C=C/C(NCCl)=C(\S)C=N | 34 | 2 |